Computed reactions, easiest found (electronic energies, gas phase; products apart; from a machine-learned potential)

Reactions of C=C(F)C(C=N)CF
* C#N.C/C(F)=C/CF, reaction energy +26 ± 2 kJ/mol, activation energy 176 ± 2 kJ/mol
* C#N.C/C(F)=C\CF, reaction energy +29 ± 2 kJ/mol, activation energy 187 ± 2 kJ/mol
* C=C(F)C(=C)C=N.F, reaction energy +27 ± 2 kJ/mol, activation energy 265 ± 2 kJ/mol
* FCC1=CNCC1F, reaction energy -50 ± 2 kJ/mol, activation energy 303 ± 2 kJ/mol
* C#CC(C=N)CF.F, reaction energy +115 ± 2 kJ/mol, activation energy 331 ± 2 kJ/mol
* C#CF.N/C=C/CF, reaction energy +238 ± 2 kJ/mol, activation energy 370 ± 2 kJ/mol
* C[C@]1(F)N=C[C@H]1CF, reaction energy +11 ± 2 kJ/mol, activation energy 378 ± 2 kJ/mol
* C[C@]1(F)N=C[C@@H]1CF, reaction energy +11 ± 2 kJ/mol, activation energy 379 ± 2 kJ/mol
* C#N.C=C(F)CCF, reaction energy +31 ± 2 kJ/mol, activation energy 408 ± 3 kJ/mol

Reactions of CC[C@H](P)C[C@@H](C)C#CN
* CC[C@H]1C[C@@H](C)[C@@H]([C]N)P1, reaction energy -33 ± 3 kJ/mol, activation energy 139 ± 3 kJ/mol
* CC[C@H]1C[C@@H](C)[C@H]([C]N)P1, reaction energy -28 ± 3 kJ/mol, activation energy 144 ± 3 kJ/mol
* CC[C@H]1C[C@@H](C)/C(=C/N)P1, reaction energy -173 ± 3 kJ/mol, activation energy 203 ± 9 kJ/mol
* C=C(P)CC.CC=C=CN, reaction energy +84 ± 3 kJ/mol, activation energy 230 ± 3 kJ/mol
* C[C@@H]1[C@H]([C]N)[C@H](C)C[C@H]1P, reaction energy +11 ± 3 kJ/mol, activation energy 235 ± 3 kJ/mol
* CC[C@H](P)C[C@@H](C)C=C=N, reaction energy -47 ± 3 kJ/mol, activation energy 319 ± 3 kJ/mol
* CC[C@H](P)C[C@H]1C/C1=C\N, reaction energy +5 ± 3 kJ/mol, activation energy 385 ± 3 kJ/mol
* CC/C=C/C(C)C#CN.P, reaction energy +99 ± 3 kJ/mol, activation energy 391 ± 3 kJ/mol
* C#CN.C=CCC(P)CC, reaction energy +116 ± 3 kJ/mol, activation energy 457 ± 3 kJ/mol